Computed reactions, easiest found (electronic energies, gas phase; products apart; machine-learned potential)

C=CC(S)C=S
- C=C[C@@H]1S[C@@H]1S: Ea = 35.9 ± 0.4 kcal/mol   ΔE -2.2 ± 0.4 kcal/mol
- C=CC(=[SH+])C[S-]: Ea = 43.2 ± 0.4 kcal/mol   ΔE 37.0 ± 2.0 kcal/mol  ([1,2] hydrogen shift)
- S[C@@H]1[C@@H]2CS[C@H]12: Ea = 45.7 ± 2.1 kcal/mol   ΔE 8.0 ± 0.4 kcal/mol
- C[C@@H]1S[C@@H]1C=S: Ea = 54.4 ± 0.5 kcal/mol   ΔE -7.6 ± 0.4 kcal/mol
- S=CC1(S)CC1: Ea = 55.7 ± 0.5 kcal/mol   ΔE 2.0 ± 0.4 kcal/mol
- C=C.S=CC=S: Ea = 55.8 ± 2.0 kcal/mol   ΔE 22.9 ± 0.4 kcal/mol  (loss of ethylene)
- C=C/C(S)=C\S: Ea = 57.9 ± 0.4 kcal/mol   ΔE -5.0 ± 0.4 kcal/mol  ([1,3] hydrogen shift)
- C#C.S/C=C\S: Ea = 62.1 ± 0.4 kcal/mol   ΔE 37.8 ± 0.4 kcal/mol  (loss of acetylene)